Computed reactions, easiest found (gas phase, no zero-point energy; products apart)

Start: COCC1CC=CN=N1
* C=C/C=N\N=C\COC, activation energy 1.74 ± 0.03 eV   reaction energy 0.35 ± 0.03 eV
* COCC1=NN=CCC1, activation energy 1.84 ± 0.03 eV   reaction energy -0.40 ± 0.03 eV
* C=C/C=N\N=C/COC, activation energy 1.87 ± 0.03 eV   reaction energy 0.32 ± 0.03 eV
* COCC1C=NN=CC1, activation energy 2.44 ± 0.03 eV   reaction energy -0.26 ± 0.03 eV
* COCC1=[NH+][N-]C=CC1, activation energy 2.46 ± 0.03 eV   reaction energy 0.19 ± 0.03 eV
* COC[C@H]1[C@H]2CC=NN12, activation energy 2.61 ± 0.03 eV   reaction energy 0.41 ± 0.03 eV

Start: CC1=NCC1(O)C=N
* C=N/C(C)=C(/O)C=N, activation energy 0.94 ± 0.02 eV   reaction energy -0.45 ± 0.02 eV
* C=N/C(C)=C(\O)C=N, activation energy 1.98 ± 0.02 eV   reaction energy -0.32 ± 0.02 eV
* C/C=N/CC(=O)C=N, activation energy 2.35 ± 0.09 eV   reaction energy -0.34 ± 0.02 eV
* C=C=NC/C(O)=C/N, activation energy 2.51 ± 0.02 eV   reaction energy 0.37 ± 0.02 eV
* C=C1N2C[C@]1(O)[C@H]2N, activation energy 2.55 ± 0.03 eV   reaction energy 1.69 ± 0.02 eV
* C[C@]12N=C[C@@]1(O)[C@H]2N, activation energy 3.03 ± 0.03 eV   reaction energy 1.41 ± 0.02 eV
* C/N=C(/C)C(=O)C=N, activation energy 3.70 ± 0.02 eV   reaction energy -0.21 ± 0.02 eV

Start: C=CO/C(CO)=C(/C)N
* CC(=N)[C@]1(CO)O[C@@H]1C, activation energy 1.89 ± 0.03 eV   reaction energy -0.19 ± 0.03 eV
* C/C(N)=C1\COC(C)O1, activation energy 2.32 ± 0.03 eV   reaction energy -0.78 ± 0.03 eV
* C=COC(=C)C(=C)N.O, activation energy 2.51 ± 0.03 eV   reaction energy 0.45 ± 0.03 eV
* C=C.CC(=N)C(=O)CO, activation energy 2.87 ± 0.09 eV   reaction energy 0.08 ± 0.03 eV